Computed reactant, transition state and product (gas phase, no zero-point energy; ±0.7 kcal/mol)

NC#CC(CF)C(=O)O → NC=C=CCF.O=C=O (loss of carbon dioxide)

Start (Å)
N 0.40 3.06 0.62
C 0.37 1.72 0.44
C 0.35 0.54 0.19
C 0.26 -0.90 -0.10
C 0.21 -1.19 -1.59
F 1.39 -0.76 -2.17
C -0.95 -1.57 0.56
O -1.19 -2.73 0.39
O -1.72 -0.80 1.33
H 1.34 3.44 0.60
H -0.11 3.38 1.43
H 1.14 -1.41 0.31
H 0.11 -2.26 -1.75
H -0.61 -0.66 -2.06
H -1.37 0.10 1.32

Saddle point (Å), 39.9 kcal/mol above the start
N -0.02 2.83 0.93
C -0.00 1.49 0.66
C 0.55 0.53 0.04
C 0.54 -0.82 -0.26
C 0.33 -1.23 -1.69
F 1.50 -1.03 -2.41
C -0.96 -1.39 0.61
O -1.07 -2.57 0.39
O -1.57 -0.53 1.24
H 0.88 3.28 0.90
H -0.56 3.08 1.73
H 1.29 -1.43 0.24
H 0.08 -2.29 -1.75
H -0.46 -0.63 -2.16
H -0.88 0.68 1.04

Product (Å), -13.3 kcal/mol from the start
N 0.01 2.79 0.67
C -0.34 1.44 0.77
C 0.32 0.43 0.25
C 0.93 -0.57 -0.33
C 0.66 -0.98 -1.74
F 1.84 -0.94 -2.48
C -1.73 -2.07 1.01
O -1.25 -2.94 0.41
O -2.21 -1.20 1.60
H 0.96 2.94 0.37
H -0.18 3.31 1.52
H 1.67 -1.16 0.20
H 0.29 -2.01 -1.79
H -0.06 -0.31 -2.21
H -1.28 1.24 1.28

Bond lengths, start to saddle to product (Å; atoms in order): C4–C7 1.53, 1.83, 3.33; O9–H15 0.97, 1.41, 2.64; C2–H15 2.53, 1.25, 1.08